Loss of hydrogen fluoride, calculated (gas phase, no zero-point energy; products apart; closed-shell steps only; machine-learned potential, ±2 kJ/mol)

(barrier, reaction energy; kJ/mol)
COCC(F)(S)C(N)N → COCC(S)=C(N)N.F: 243, 11
CCCC(Cl)NF → CCCC(=N)Cl.F: 212, -173
CNCC(F)(CCO)NCCl → CNC/C(=C\CO)NCCl.F: 158, 61
CC1=CC(O)(F)[Si](C)(C)C1 → CC1=C[Si](C)(C)C(O)=C1.F: 165, 56
CCOC(C)F → C=COCC.F: 223, 86
O/C=C(\CF)CCCl → C=C(C=O)CCCl.F: 127, -1
C=C1C=CC(C)(F)S1 → C=c1ccc(=C)s1.F: 209, 37
CCC1(C)NP1F → CCC1(C)N=P1.F: 266, 196
CNC(C)(F)CCl → CN/C(C)=C/Cl.F: 174, 74
C/C=C1\C2=C(C)C[C@@](O)(F)[C@H]21 → C/C=C1\C2=C(C)CC(=O)C21.F: 173, 37
CO[C@@](O)(F)O[C@H](N)C(C)=S → COC(=O)OC(N)C(C)=S.F: 103, -26
CNC(C)(F)CCl → C/N=C(\C)CCl.F: 175, 63
NC(Cl)OCCF → C=COC(N)Cl.F: 279, 44
CS/N=C1\CC1F → CSN=C1C=C1.F: 290, 90
COC/C(F)=C\S → COC=C=CS.F: 327, 91
O=C(F)PC=C1CC1 → F.O=C=PC=C1CC1: 197, 62